Calculated relative energies of isomers, kcal/mol (gas phase, no zero-point energy; best shapes found; ±0.6 kcal/mol)

C=C(C)CPBr  0.0
CC1(CBr)CP1  13.8
CC1CP1CBr  14.9
CC(C)=PCBr  15.9
C=C(C)PCBr  17.7

F/C=C1/OCON=C1SF  0.0
F[C@H]1CO[C@@]1(F)C1=NOS1  4.6
O=N/C(SF)=C1\OCC1F  19.4

CC1CO/C(=N/O)C1  0.0
COC1=NOC(C)C1  6.3
COC1=NOCCC1  9.6
C=CC/C(=N\O)OC  19.4
C=CC/C(=[NH+]\[O-])OC  37.5
CO[C@]1(N=O)C[C@H]1C  44.5

OB1ON=CC1=C=S  0.0
N=C=C(C#[S+])B([O-])O  15.1
O=BO/N=C\C=C=S  37.8